[R]C=NN ([1,3] hydrogen shift): computed barriers for 24 substituents R (gas phase, no zero-point energy; closed-shell steps only; lowest routes found)

R = acetyl: CC(=O)/C=N/N → CC(=O)CN=N

| R | barrier (kcal/mol) | reaction energy (kcal/mol) |
|---|---|---|
| methoxycarbonyl | 66.1 ± 0.5 | +6.4 ± 0.5 |
| trifluoromethyl | 66.7 ± 0.5 | +2.7 ± 0.5 |
| trifluoromethoxy | 67.5 ± 0.6 | +5.5 ± 0.6 |
| silyl | 67.6 ± 0.3 | +3.6 ± 0.3 |
| H | 68.5 ± 0.2 | +2.2 ± 0.2 |
| 2-furyl | 68.7 ± 0.6 | +8.9 ± 0.6 |
| fluoromethyl | 68.8 ± 0.3 | +5.3 ± 0.4 |
| acetyl | 68.9 ± 0.4 | +9.7 ± 0.4 |
| 4-cyanophenyl | 69.1 ± 0.8 | +10.1 ± 0.8 |
| 4-(trifluoromethyl)phenyl | 69.2 ± 0.9 | +9.8 ± 0.9 |
| methylthio | 69.4 ± 0.3 | +6.9 ± 0.3 |
| 4-chlorophenyl | 69.5 ± 0.7 | +9.1 ± 0.7 |
| phenyl | 69.5 ± 0.7 | +8.9 ± 0.6 |
| methoxymethyl | 69.8 ± 0.4 | +5.1 ± 0.4 |
| cyanomethyl | 70.0 ± 0.4 | +4.8 ± 0.4 |
| tert-butyl | 70.1 ± 0.5 | +4.8 ± 0.5 |
| aminomethyl | 70.2 ± 0.3 | +4.5 ± 0.3 |
| cyclobutyl | 70.2 ± 0.5 | +5.6 ± 0.5 |
| 2-thienyl | 70.2 ± 0.6 | +9.6 ± 0.6 |
| isopropyl | 70.4 ± 0.4 | +4.7 ± 0.4 |
| methyl | 70.7 ± 0.3 | +5.1 ± 0.3 |
| 2-hydroxyethyl | 72.9 ± 0.4 | +7.7 ± 0.4 |
| hydroxy | 73.5 ± 0.3 | +8.4 ± 0.3 |
| dimethylamino | 74.0 ± 0.4 | +11.0 ± 0.4 |